Lowest calculated barriers found (gas phase, electronic energies; reactants and products apart; closed-shell steps only; from a machine-learned potential)

Reactions of CCCCl.O=[N+]([O-])O

| product | reaction energy (kcal/mol) | barrier (kcal/mol) |
|---|---|---|
| CCCO[N+](=O)[O-].Cl | 1.5 ± 0.6 | 54.1 ± 0.6 |


Reactions of CC(=O)OC(Cl)CC1CC1

| product | reaction energy (kcal/mol) | barrier (kcal/mol) |
|---|---|---|
| CC(=O)O.Cl/C=C\C1CC1 | 15.6 ± 0.7 | 56.9 ± 0.7 |
| C=C(C)CC(Cl)OC(C)=O | -7.8 ± 0.7 | 72.4 ± 2.1 |
| CC(=O)O.Cl/C=C/C1CC1 | 17.4 ± 0.7 | 72.5 ± 0.7 |
| C=C(O)OC(Cl)CC1CC1 | 26.9 ± 0.7 | 75.2 ± 0.7 |
| C=C=O.OC(Cl)CC1CC1 | 37.2 ± 0.7 | 77.1 ± 0.7 |
| CC/C=C\C(Cl)OC(C)=O | -3.9 ± 0.7 | 83.9 ± 2.1 |